[4+2] cycloaddition, calculated (gas phase, no zero-point energy; relative to separate molecules; machine-learned potential)

(barrier, reaction energy; kcal/mol)
CC(=O)O/C=C/N(C)C.c1ccncc1>>CC(=O)O[C@H]1[C@H](N(C)C)[C@@H]2C=C[C@H]1N=C2  31.2 ± 1.1  -3.2 ± 1.1
COCC=C=O.Oc1ccccc1>>COC[C@H]1C(=O)[C@@H]2C=C[C@H]1C=C2O  45.4 ± 0.5  -1.5 ± 0.5
C=CC(=C)C.CN(C)/C=C\Cl>>CC1=CC[C@H](N(C)C)[C@H](Cl)C1  28.3 ± 0.8  -43.2 ± 0.8
C=CC(=C)C.O=C=CO>>CC1=CCC(=O)C(O)C1  17.5 ± 0.4  -65.1 ± 0.4
C1=CCC=C1.CC(=O)/C=C/N(C)C>>CC(=O)[C@H]1[C@H](N(C)C)[C@@H]2C=C[C@H]1C2  25.7 ± 0.9  -17.4 ± 0.9
O=C=CC(F)(F)F.c1ccoc1>>FC(F)(F)/C=C1/O[C@H]2C=C[C@@H]1O2  16.6 ± 0.8  0.6 ± 0.8